[R]CC(=O)SC with hydrogen bromide: calculated barriers against R (electronic energies, gas phase; reactants and products apart; closed-shell steps only; lowest routes found; ±3 kJ/mol)

R = hydroxy: Br.CSC(=O)CO → CO.CSC(=O)Br

| R | barrier relative to R = H (kJ/mol) | reaction energy (kJ/mol) |
|---|---|---|
| hydroxy | 9 | 21 |
| dihydroxyboryl | -6 | 6 |
| 4-chlorophenyl | -4 | 9 |
| fluoro | 17 | 7 |
| cyclopropyl | -12 | 12 |
| propynyl | -8 | 3 |
| cyano | 0 | -11 |
| H | 0 | 2 |
(R = H: 264 kJ/mol)